Lowest calculated barriers found (electronic energies, gas phase; products apart; machine-learned potential)

CC#CC1C=CC1

| product | barrier (kcal/mol) | reaction energy (kcal/mol) |
|---|---|---|
| C=C/C=C/C#CC | 29.6 ± 0.3 | -15.1 ± 0.3 |
| C=C/C=C\C#CC | 37.1 ± 0.4 | -15.3 ± 0.3 |
| C=C=C=CCC=C | 80.2 ± 0.3 | +2.9 ± 0.3 |

C#CC1=CCC1

| product | barrier (kcal/mol) | reaction energy (kcal/mol) |
|---|---|---|
| C#CC(=C)C=C | 35.9 ± 0.3 | -8.8 ± 0.2 |
| C=C=C1C=CC1 | 81.7 ± 0.2 | +2.2 ± 0.2 |
| C1=C=CCCC=1 | 89.2 ± 0.2 | +26.0 ± 0.2 |

CC(=O)OC1=CC(OC(C)=O)C1

| product | barrier (kcal/mol) | reaction energy (kcal/mol) |
|---|---|---|
| C=C(/C=C/OC(C)=O)OC(C)=O | 31.8 ± 0.5 | -5.6 ± 0.5 |

C1=C[C@H]([C@@H]2CO2)C1

| product | barrier (kcal/mol) | reaction energy (kcal/mol) |
|---|---|---|
| C=C/C=C/C1CO1 | 33.0 ± 0.3 | -12.5 ± 0.3 |
| C=C/C=C\C1CO1 | 35.4 ± 0.5 | -9.8 ± 0.3 |
| O=CCC1C=CC1 | 59.2 ± 2.0 | -22.2 ± 0.3 |
| CC(=O)C1C=CC1 | 62.0 ± 2.0 | -28.2 ± 0.3 |
| OC/C=C1/C=CC1 | 62.5 ± 0.3 | -12.6 ± 0.3 |

CCC1=CC(c2ccc(C)cc2)C1

| product | barrier (kcal/mol) | reaction energy (kcal/mol) |
|---|---|---|
| C=C(/C=C/c1ccc(C)cc1)CC | 30.5 ± 0.5 | -11.8 ± 0.5 |

CS(=O)(=O)C1=CC(C2CCC2)C1

| product | barrier (kcal/mol) | reaction energy (kcal/mol) |
|---|---|---|
| C=C(/C=C/C1CCC1)S(C)(=O)=O | 33.7 ± 0.8 | -11.6 ± 0.8 |
| CS(=O)(O)=C1C=C(C2CCC2)C1 | 65.2 ± 0.8 | +45.3 ± 0.8 |
| CS(=O)(=O)[C@H]1C=C[C@H]1C1CCC1 | 111.7 ± 0.8 | -1.0 ± 0.8 |

[SiH3]C1=CC(Cc2ccccc2)C1

| product | barrier (kcal/mol) | reaction energy (kcal/mol) |
|---|---|---|
| C=C([SiH3])/C=C/Cc1ccccc1 | 35.6 ± 0.8 | -9.3 ± 0.8 |
| [SiH3][C@]12C[C@@H]3CC4=C[C@H](C=C[C@H]41)[C@@H]32 | 71.7 ± 0.8 | +54.8 ± 0.9 |

NC1=CC(CO)C1

| product | barrier (kcal/mol) | reaction energy (kcal/mol) |
|---|---|---|
| C=C(N)/C=C\CO | 40.1 ± 0.5 | -6.0 ± 0.5 |
| N[C@@]12C[C@@H](CO1)C2 | 53.2 ± 0.5 | -4.2 ± 0.5 |
| C=O.NC1C=CC1 | 58.2 ± 0.5 | +29.0 ± 0.5 |
| C=C1C=C(N)C1.O | 76.4 ± 0.6 | +9.6 ± 0.5 |
| N=C1CC(CO)C1 | 80.6 ± 0.5 | -3.1 ± 0.5 |
| CC(C=C=N)CO | 91.7 ± 0.5 | +0.2 ± 0.5 |
| C=O.NC1=CCC1 | 93.7 ± 0.5 | +21.9 ± 0.5 |

C1=CC(C2CCC2)C1

| product | barrier (kcal/mol) | reaction energy (kcal/mol) |
|---|---|---|
| C=C/C=C/C1CCC1 | 33.8 ± 0.4 | -12.5 ± 0.3 |
| C=C/C=C\C1CCC1 | 37.3 ± 0.5 | -11.3 ± 0.3 |
| C=C.C=CC1C=CC1 | 68.4 ± 2.0 | +22.2 ± 0.3 |

CC(=O)CC1=CC(C(C)=O)C1

| product | barrier (kcal/mol) | reaction energy (kcal/mol) |
|---|---|---|
| C=C(/C=C\C(C)=O)CC(C)=O | 33.1 ± 0.5 | -8.2 ± 0.4 |
| CC(=O)CC1=C[C@H]2[C@@H]1[C@@]2(C)O | 59.8 ± 0.5 | +29.9 ± 0.4 |
| CC(=O)C1C=C(/C=C(/C)O)C1 | 67.3 ± 0.5 | +5.0 ± 0.5 |
| C=C=O.CC(=O)CC1C=CC1 | 74.5 ± 0.4 | +31.3 ± 0.4 |
| CC(=O)[C@H]1C=C2C[C@H](C)O[C@H]21 | 87.1 ± 0.5 | +17.1 ± 0.4 |

N#CCC1=CC(C(F)F)C1

| product | barrier (kcal/mol) | reaction energy (kcal/mol) |
|---|---|---|
| C=C(/C=C\C(F)F)CC#N | 37.7 ± 0.7 | -4.5 ± 0.7 |
| C=C(/C=C/C(F)F)CC#N | 39.1 ± 0.7 | -8.2 ± 0.7 |
| F.N#CCC1=C/C(=C\F)C1 | 71.2 ± 0.7 | +21.8 ± 0.7 |

O=[N+]([O-])C1C=CC1

| product | barrier (kcal/mol) | reaction energy (kcal/mol) |
|---|---|---|
| C=C/C=C\[N+](=O)[O-] | 38.4 ± 0.5 | -8.4 ± 0.5 |
| O=NOC1C=CC1 | 42.2 ± 0.5 | +1.6 ± 0.5 |
| [O-][N+]1=CCC=CO1 | 76.2 ± 0.5 | -3.4 ± 0.5 |